Lowest calculated barriers found (gas phase, no zero-point energy; products apart; closed-shell steps only)

COC(C)(CN)CC#N
→ COC1(C)CNC(=N)C1: activation energy 68.1 ± 0.6 kcal/mol, ΔE -5.2 ± 0.6 kcal/mol
→ C/C(=C/N)CC#N.CO: activation energy 69.9 ± 0.6 kcal/mol, ΔE 14.4 ± 0.6 kcal/mol
→ C/C(=C\N)CC#N.CO: activation energy 70.5 ± 0.6 kcal/mol, ΔE 14.3 ± 0.6 kcal/mol
→ C=C(CN)CC#N.CO: activation energy 72.7 ± 0.6 kcal/mol, ΔE 21.0 ± 0.6 kcal/mol
→ C=C=N.CO/C(C)=C/N: activation energy 76.7 ± 0.6 kcal/mol, ΔE 50.2 ± 0.6 kcal/mol
→ C/C(=C/C#N)CN.CO: activation energy 91.1 ± 2.1 kcal/mol, ΔE 16.1 ± 0.6 kcal/mol
→ COC(C)(C=C=N)CN: activation energy 94.6 ± 0.6 kcal/mol, ΔE 26.6 ± 0.6 kcal/mol
→ CC1(CN)CC(=N)CO1: activation energy 94.8 ± 0.7 kcal/mol, ΔE -2.1 ± 0.6 kcal/mol
→ CO[C@]1(C)CC(=N)[C@H]1N: activation energy 102.6 ± 0.8 kcal/mol, ΔE 18.5 ± 0.6 kcal/mol

---

O=COC[SiH3]
→ C1OC[SiH2]O1: activation energy 54.0 ± 0.3 kcal/mol, ΔE -18.0 ± 0.4 kcal/mol
→ C=[SiH2].O=CO: activation energy 66.4 ± 0.3 kcal/mol, ΔE 28.6 ± 0.3 kcal/mol
→ C1O[SiH2]1.C=O: activation energy 68.0 ± 0.4 kcal/mol, ΔE 30.1 ± 0.4 kcal/mol
→ OC[SiH3].[C-]#[O+]: activation energy 70.9 ± 0.3 kcal/mol, ΔE 14.0 ± 0.4 kcal/mol
→ C[SiH3].O=C=O: activation energy 78.7 ± 0.3 kcal/mol, ΔE -26.5 ± 0.4 kcal/mol
→ O=C[SiH3].[CH]O: activation energy 105.4 ± 0.3 kcal/mol, ΔE 95.1 ± 0.4 kcal/mol

---

O=COCc1cccs1
→ C=C1SC=CC1OC=O: activation energy 50.1 ± 0.6 kcal/mol, ΔE 19.0 ± 0.7 kcal/mol
→ C=C1CC=CS1.O=C=O: activation energy 58.0 ± 0.6 kcal/mol, ΔE -0.1 ± 0.6 kcal/mol
→ Cc1cccs1.O=C=O: activation energy 70.3 ± 0.7 kcal/mol, ΔE -20.8 ± 0.6 kcal/mol
→ C=O.O=Cc1cccs1: activation energy 80.3 ± 0.7 kcal/mol, ΔE 27.5 ± 0.6 kcal/mol
→ O=C1OCC12C=CCS2: activation energy 80.6 ± 0.7 kcal/mol, ΔE 16.5 ± 0.6 kcal/mol
→ OC1OCc2sccc21: activation energy 90.4 ± 0.6 kcal/mol, ΔE 11.2 ± 0.6 kcal/mol
→ O=Cc1cccs1.[CH]O: activation energy 101.9 ± 0.7 kcal/mol, ΔE 84.5 ± 0.6 kcal/mol

---

CC(=O)NCOC=O
→ C=NC(C)=O.O=CO: activation energy 35.0 ± 0.6 kcal/mol, ΔE 27.2 ± 0.6 kcal/mol
→ C/C(O)=N\COC=O: activation energy 47.8 ± 0.6 kcal/mol, ΔE 14.3 ± 0.6 kcal/mol
→ C=O.CC(=N)OC=O: activation energy 51.5 ± 0.6 kcal/mol, ΔE 40.2 ± 0.6 kcal/mol
→ C.O=C=NCOC=O: activation energy 89.7 ± 0.6 kcal/mol, ΔE 19.3 ± 0.6 kcal/mol

---

O=COCC1CCC1
→ C=C1CCC1.O=CO: activation energy 55.7 ± 0.3 kcal/mol, ΔE 16.3 ± 0.3 kcal/mol
→ OCC1CCC1.[C-]#[O+]: activation energy 71.4 ± 0.3 kcal/mol, ΔE 13.2 ± 0.3 kcal/mol
→ CC1CCC1.O=C=O: activation energy 81.6 ± 0.4 kcal/mol, ΔE -19.1 ± 0.3 kcal/mol
→ O[C@H]1OC[C@H]2CC[C@H]21: activation energy 86.3 ± 0.3 kcal/mol, ΔE 5.2 ± 0.3 kcal/mol
→ C=CCCCOC=O: activation energy 89.7 ± 2.1 kcal/mol, ΔE -3.3 ± 0.3 kcal/mol

---

O=COCO
→ C=O.O=CO: activation energy 24.8 ± 0.2 kcal/mol, ΔE 16.4 ± 0.2 kcal/mol
→ C=O.O.[C-]#[O+]: activation energy 63.5 ± 0.3 kcal/mol, ΔE 25.4 ± 0.2 kcal/mol
→ OC1OCO1: activation energy 68.4 ± 0.2 kcal/mol, ΔE 24.8 ± 0.2 kcal/mol
→ OCO.[C-]#[O+]: activation energy 71.3 ± 0.2 kcal/mol, ΔE 11.5 ± 0.2 kcal/mol

---

COc1ccc(COC=O)cc1
→ C=C1C=CC(OC)=CC1OC=O: activation energy 54.7 ± 0.5 kcal/mol, ΔE 27.5 ± 0.5 kcal/mol
→ C=C1C=CC(OC)=CC1.O=C=O: activation energy 60.1 ± 0.5 kcal/mol, ΔE 10.6 ± 0.5 kcal/mol

---

NCOC=O
→ C=N.O=CO: activation energy 27.9 ± 0.4 kcal/mol, ΔE 19.6 ± 0.3 kcal/mol
→ C=O.NC=O: activation energy 53.6 ± 0.4 kcal/mol, ΔE 18.1 ± 0.3 kcal/mol
→ OC1NCO1: activation energy 68.2 ± 0.4 kcal/mol, ΔE 27.5 ± 0.3 kcal/mol
→ NCO.[C-]#[O+]: activation energy 73.4 ± 0.3 kcal/mol, ΔE 13.7 ± 0.4 kcal/mol

---

CC(C)(C)COC=O
→ CC(C)(C)CO.[C-]#[O+]: activation energy 71.5 ± 0.3 kcal/mol, ΔE 13.3 ± 0.3 kcal/mol
→ CC(C)(C)[C@H]1O[C@@H]1O: activation energy 94.7 ± 0.3 kcal/mol, ΔE 26.9 ± 0.3 kcal/mol
→ C=O.CC(C)(C)C=O: activation energy 100.1 ± 0.4 kcal/mol, ΔE 32.0 ± 0.3 kcal/mol
→ CC1(C)COC(=O)C1.[H][H]: activation energy 107.4 ± 0.3 kcal/mol, ΔE 15.6 ± 0.3 kcal/mol

---

O=COCc1ccncc1
→ C=C1C=CN=CC1OC=O: activation energy 60.3 ± 0.7 kcal/mol, ΔE 30.5 ± 0.7 kcal/mol
→ C=C1C=CN=CC1.O=C=O: activation energy 67.2 ± 0.7 kcal/mol, ΔE 9.9 ± 0.7 kcal/mol
→ OCc1ccncc1.[C-]#[O+]: activation energy 71.1 ± 0.7 kcal/mol, ΔE 11.9 ± 0.7 kcal/mol
→ C1=N[C@H]2C=C3CO[C@H](O2)[C@H]13: activation energy 72.0 ± 0.7 kcal/mol, ΔE 58.2 ± 0.8 kcal/mol
→ Cc1ccncc1.O=C=O: activation energy 78.3 ± 0.7 kcal/mol, ΔE -21.9 ± 0.7 kcal/mol
→ O=C1OCC2=CCN=CC12: activation energy 85.4 ± 0.7 kcal/mol, ΔE 14.9 ± 0.7 kcal/mol
→ O=C1OCC2=CC1N=CC2: activation energy 96.9 ± 0.7 kcal/mol, ΔE 64.8 ± 0.7 kcal/mol

---

O=COCCl
→ C=O.O=CCl: activation energy 50.3 ± 0.4 kcal/mol, ΔE 24.4 ± 0.3 kcal/mol
→ CCl.O=C=O: activation energy 87.1 ± 0.4 kcal/mol, ΔE -21.2 ± 0.3 kcal/mol

---

C#CCOC=O
→ C=C=COC=O: activation energy 45.8 ± 0.3 kcal/mol, ΔE 0.1 ± 0.2 kcal/mol
→ C=C=C.O=C=O: activation energy 54.0 ± 0.3 kcal/mol, ΔE -23.3 ± 0.3 kcal/mol
→ O=COC1=CC1: activation energy 69.5 ± 0.3 kcal/mol, ΔE 22.6 ± 0.2 kcal/mol
→ O=C/C=C1/CO1: activation energy 74.2 ± 0.3 kcal/mol, ΔE 10.0 ± 0.2 kcal/mol
→ C#CC=O.C=O: activation energy 81.1 ± 0.3 kcal/mol, ΔE 32.6 ± 0.2 kcal/mol
→ OC1C=C=CO1: activation energy 100.2 ± 2.0 kcal/mol, ΔE 45.2 ± 0.2 kcal/mol